Computed reactant, transition state and product (gas phase, no zero-point energy; ±0.6 kcal/mol)

C=C(O)OCCl → C=C=O.OCCl (loss of ketene)

Reactant (Å):
C -0.83 -0.04 1.34
C -0.73 0.42 0.10
O -1.21 1.61 -0.29
O -0.20 -0.27 -0.96
C 1.06 -0.83 -0.77
Cl 2.34 0.42 -0.82
H -0.52 -1.05 1.58
H -1.25 0.58 2.11
H -0.83 1.81 -1.15
H 1.23 -1.51 -1.60
H 1.15 -1.33 0.19

Transition state (Å), 46 kcal/mol above it:
C -0.86 0.00 1.49
C -0.84 0.60 0.31
O -1.11 1.66 -0.33
O -0.30 -0.21 -0.93
C 1.03 -0.69 -0.90
Cl 2.21 0.61 -0.70
H -0.56 -1.03 1.59
H -1.20 0.56 2.35
H -0.53 0.86 -1.27
H 1.23 -1.19 -1.84
H 1.12 -1.37 -0.06

Product (Å), at +5 kcal/mol:
C -0.22 1.73 1.91
C -0.57 1.53 0.67
O -0.87 1.36 -0.44
O -0.78 -1.52 -1.07
C 0.55 -1.60 -1.38
Cl 1.62 -1.12 0.01
H 0.78 1.47 2.20
H -0.94 2.11 2.62
H -1.02 -0.59 -1.01
H 0.85 -0.94 -2.20
H 0.79 -2.63 -1.59

Changing bonds at start, saddle and product (Å; atoms numbered as listed): C2–O4 1.38, 1.58, 3.52; O3–H9 0.96, 1.37, 2.03; O4–H9 2.18, 1.15, 0.96


CC/C(C#CC(F)N=O)=C\N → CC/C(=C\N)c1cc(F)no1

Reactant (Å):
C 0.43 1.36 1.89
C 0.97 1.33 0.46
C 0.81 -0.03 -0.19
C -0.43 -0.33 -0.80
C -1.50 -0.55 -1.33
C -2.82 -0.81 -1.86
F -3.03 -0.18 -3.06
N -3.83 -0.20 -0.91
O -4.24 -1.00 -0.12
C 1.78 -0.97 -0.18
N 3.04 -0.81 0.35
H 0.56 2.35 2.33
H 0.93 0.63 2.52
H -0.64 1.13 1.89
H 2.02 1.62 0.44
H 0.44 2.06 -0.15
H -3.04 -1.87 -1.96
H 1.61 -1.91 -0.68
H 3.56 -1.65 0.52
H 3.16 -0.10 1.06

Transition state (Å), 40 kcal/mol above it:
C -0.16 0.72 2.21
C 0.40 1.19 0.87
C 0.54 0.08 -0.13
C -0.51 -0.19 -1.08
C -0.73 -0.78 -2.25
C -2.19 -0.72 -2.39
F -2.77 -0.58 -3.59
N -2.80 0.20 -1.41
O -1.90 0.43 -0.57
C 1.64 -0.70 -0.21
N 2.78 -0.53 0.54
H -0.22 1.55 2.92
H 0.47 -0.05 2.65
H -1.16 0.31 2.09
H 1.38 1.66 1.02
H -0.24 1.97 0.46
H -2.52 -1.67 -1.91
H 1.69 -1.48 -0.96
H 3.41 -1.31 0.59
H 2.70 -0.01 1.40

Product (Å), at -62 kcal/mol:
C -0.46 0.61 2.22
C 0.34 1.15 1.04
C 0.47 0.15 -0.08
C -0.65 -0.01 -0.99
C -0.99 -0.93 -1.94
C -2.22 -0.44 -2.41
F -2.96 -0.99 -3.35
N -2.62 0.66 -1.84
O -1.61 0.93 -0.92
C 1.56 -0.63 -0.24
N 2.69 -0.60 0.54
H -0.53 1.36 3.01
H 0.01 -0.28 2.63
H -1.47 0.35 1.91
H 1.34 1.46 1.36
H -0.13 2.05 0.65
H -0.47 -1.82 -2.24
H 1.61 -1.32 -1.08
H 3.29 -1.40 0.49
H 2.60 -0.23 1.47

Bond lengths, start to saddle to product (Å; atoms in order): C6–H17 1.09, 1.11, 2.23; C4–O9 3.93, 1.61, 1.35; C5–H17 2.13, 2.02, 1.07


C/N=C(\C)C(O)C(C)=O → CN/C(C)=C(/O)C(C)=O ([1,3] hydrogen shift)

Reactant (Å):
C 0.47 -1.92 -1.78
N 0.15 -0.54 -1.44
C -0.48 -0.34 -0.35
C -0.93 -1.39 0.62
C -0.79 1.11 0.00
O -2.08 1.24 0.51
C 0.22 1.61 1.03
C 1.67 1.66 0.64
O -0.18 1.95 2.12
H 1.18 -2.35 -1.07
H 0.93 -1.94 -2.77
H -0.42 -2.55 -1.79
H -0.10 -2.06 0.87
H -1.32 -0.94 1.53
H -1.72 -2.00 0.18
H -0.66 1.69 -0.91
H -1.98 1.61 1.40
H 1.78 2.22 -0.29
H 2.03 0.65 0.43
H 2.25 2.11 1.43

Transition state (Å), 51 kcal/mol above it:
C 0.59 -1.49 -1.83
N -0.14 -0.36 -1.28
C -0.74 -0.40 -0.12
C -1.13 -1.63 0.63
C -0.89 0.98 0.30
O -2.12 1.34 0.82
C 0.22 1.68 0.92
C 1.67 1.33 0.64
O -0.05 2.63 1.66
H 1.45 -1.75 -1.21
H 0.95 -1.22 -2.82
H -0.07 -2.35 -1.91
H -0.24 -2.09 1.06
H -1.81 -1.36 1.43
H -1.61 -2.36 -0.02
H -0.26 0.95 -1.09
H -1.90 2.07 1.43
H 2.07 2.04 -0.08
H 1.81 0.33 0.26
H 2.22 1.45 1.57

Product (Å), at 0 kcal/mol:
C 0.73 -1.87 -1.41
N 0.34 -0.54 -0.99
C -0.58 -0.38 0.04
C -1.63 -1.45 0.14
C -0.62 0.67 0.91
O -1.64 0.72 1.82
C 0.26 1.83 1.01
C 1.45 2.05 0.10
O 0.01 2.66 1.88
H 1.16 -2.47 -0.60
H 1.46 -1.78 -2.20
H -0.13 -2.41 -1.81
H -1.19 -2.39 0.47
H -2.40 -1.16 0.84
H -2.07 -1.61 -0.84
H 1.12 0.09 -0.95
H -1.48 1.54 2.31
H 1.14 2.09 -0.94
H 2.18 1.25 0.22
H 1.91 2.99 0.38

Bond lengths, start to saddle to product (Å; atoms in order): C5–H16 1.09, 1.53, 2.61; N2–H16 2.44, 1.33, 1.00